Addition: 10 computed examples (gas phase, no zero-point energy; relative to separate molecules; closed-shell steps only; ±0.04 eV)

(reaction energy; eV)
- O=C1COPO1.OCC=C(O)O → O=C(O)[C@@H](CO)[C@@]1(O)COPO1: -1.24
- CC(C=N)N=O.CSSCC=O → CSSCC(O)N/C=C(/C)N=O: -1.15
- C=C/C=N/CC.N=CC1CO1 → C=C[C@@H](/N=C/C)NC[C@@H]1CO1: -0.61
- C=C=CCS.FC1C=NCC1 → F[C@@H]1CCN[C@@H]1CC#CCS: -0.77
- C/C=N/C(=O)O.Clc1ccco1 → CC(N=C(O)O)c1ccoc1Cl: -0.43
- FC1=COCS1.O/C=N/CO → O/C=N/[C@@H](O)[C@H]1OCS[C@@H]1F: -1.60
- C/C=C1\CC1Br.CC(Cl)=C=C=O → CC(Cl)=C=C(O)[C@@H](C)C1=C[C@@H]1Br: -0.32
- O=C(C=S)CO.O=CNC(Cl)Cl → OCC(O)(C=S)O/C=N\C(Cl)Cl: 0.12
- CC(=S)N1ON1C.COC(O)C=O → CO[C@@H](C=O)OS[C@H](C)N1ON1C: -0.06
- C=C(CC)NC.C[C@@H](N)[C@@H](S)Br → CC[C@](C)(C[C@@H](N)[C@@H](S)Br)NC: -0.63